Isomers by computed energy, kJ/mol (electronic energies, gas phase; best shapes found; machine-learned potential)

C=[PH](O)NCS  0
OCPNCS  26 ± 2
OCP[NH2+]C[S-]  119 ± 2

NSc1sccc1Cl  0
NSC1=C(Cl)CC1=S  146 ± 2
NSC1(Cl)C=CC1=S  159 ± 2
NSC1=C(Cl)[C@H]2S[C@@H]12  219 ± 2
NS[C@@]12S[C@@H]1C=C2Cl  230 ± 2

CN1BCC/C1=C(\O)Cl  0
C/N=C(\O)C1(BCl)CC1  32 ± 3
C/[N+](C1=[BH-]CC1)=C(/O)Cl  264 ± 3
CN1[C@@](O)(Cl)[C@@]12BCC2  271 ± 3
C=C[BH2-]C1=[N+](C)C1(O)Cl  360 ± 3

CCC[C@@]1(N)COC[C@H]1Br  0
C=C(Br)C(N)(CO)CCC  33 ± 3
CCC[C@@]1(CO)N[C@@]1(C)Br  56 ± 3

FCC1(Cl)C=C(F)CC1  0
FC[C@@H]1C=C(F)[C@H](Cl)C1  11 ± 3
FC[C@@H]1C=C(F)C[C@@H]1Cl  15 ± 3
FC[C@H]1[C@@H](Cl)[C@H]2[C@@H](F)[C@@H]12  143 ± 3

C=C1CNC1=O  0
O=CC1=CNC1  89 ± 2
O=C=C1CNC1  123 ± 2
O=CC12CN1C2  157 ± 2
C=[NH+]CC#C[O-]  263 ± 2

C=C[C@@H](C)[C@H](C)C(C)=O  0
C=C1OCC[C@@H](C)[C@@H]1C  2 ± 2
C=C[C@@H](C)[C@H](C)CC=O  34 ± 2

CC(=C=O)[Si]1(C)COC1=O  0
CC1=[Si](C)C(=O)OCC1=O  43 ± 3
CC(=C=O)[Si](C)(C=O)C=O  79 ± 3
C[C@@]12C(=O)O[C@@]13OC[Si@]32C  240 ± 3

C/C(O)=[O+]/Cc1ccc(F)cc1  0
CC(=O)OCC1=C[CH+]C(F)=CC1  97 ± 4
CC1=[O+]CC2=C[C@@H](O)C(F)=C[C@H]21  147 ± 4

C/C=C/CC(=C=O)C#N  0
C[C@@H]1C[C@H]1C(=C=O)C#N  23 ± 3
C=CC(C)OC#CC#N  149 ± 3